Isomers, calculated energies in kcal/mol (gas phase, no zero-point energy; best shapes found)

isomer,energy
C=C(C)/C(CF)=N\C,0.0
C=C(C)/C(=C\F)NC,2.9 ± 0.6
CNC1=C(C)CC1F,3.5 ± 0.6
C=[NH+][C-](CF)C(=C)C,22.3 ± 0.6
C=C1CC1(CF)NC,23.3 ± 0.6

---

isomer,energy
CO[SiH2]C(C)(C)C(=O)OC=N,0.0
CC1(C)[SiH2]OCC1(O)OC=N,0.8 ± 0.8
C/[O+]=[Si-]/C(C)(C)C(=O)OCN,15.7 ± 0.8

---

isomer,energy
O=C=CCF,0.0
C=C=C(O)F,23.8 ± 0.4
OC#CCF,32.6 ± 0.4

---

isomer,energy
CC(C)/N=C(\CS)C(C)C#N,0.0
C/N=C1/C/C(=C\S)N1C(C)C,22.6 ± 0.8
CN=C=C/C(CS)=N/C(C)C,27.1 ± 0.8
C/N=C\C=C(\CS)N1CC1C,39.4 ± 0.8